Computed reactions, easiest found (electronic energies, gas phase; reactants and products apart; closed-shell steps only; from a machine-learned potential)

From FC#CC12CCN1C2
* FC=C=C1CC=NC1, Ea = 202 ± 9 kJ/mol, ΔE -221 ± 2 kJ/mol
* FC1=C=C2CCN1C2, Ea = 209 ± 2 kJ/mol, ΔE +80 ± 2 kJ/mol  ([1,3] shift of a group)
* C=NCC(=C)C#CF, Ea = 213 ± 9 kJ/mol, ΔE -70 ± 2 kJ/mol
* CCC1(C#CF)C=N1, Ea = 242 ± 9 kJ/mol, ΔE -10 ± 2 kJ/mol
* CC1(C#CF)CC=N1, Ea = 288 ± 9 kJ/mol, ΔE -68 ± 2 kJ/mol

From CC1=CC2CSNC(=N2)O1
* C=S.Cc1ccnc(=N)o1, Ea = 49 ± 4 kJ/mol, ΔE -100 ± 3 kJ/mol  (retro-[4+2] cycloaddition)
* CC(=O)/C=C\CSNC#N, Ea = 111 ± 3 kJ/mol, ΔE -150 ± 3 kJ/mol
* CC1=C[C@@]23CSN[C@@]2(N3)O1, Ea = 150 ± 3 kJ/mol, ΔE -86 ± 3 kJ/mol

From CC(=S)C1=COCC1(C)Cl
* CC1=C2[C@@H](OC[C@@]2(C)Cl)S1, Ea = 115 ± 3 kJ/mol, ΔE +82 ± 3 kJ/mol  (ring closure (ring of 4))
* CC(=S)/C(C=O)=C(\C)CCl, Ea = 217 ± 3 kJ/mol, ΔE +37 ± 3 kJ/mol
* C=C(S)C1=COCC1(C)Cl, Ea = 244 ± 3 kJ/mol, ΔE +28 ± 3 kJ/mol  ([1,3] hydrogen shift)
* C/C(S)=C(\C=O)C1(Cl)CC1, Ea = 264 ± 3 kJ/mol, ΔE +70 ± 3 kJ/mol
* CC1(Cl)COC/C1=C1\CS1, Ea = 293 ± 3 kJ/mol, ΔE +81 ± 3 kJ/mol

From N=C=C(O)Br.N=CCC1C=C1
* N#C[C@@](O)(Br)[C@@H](N)CC1C=C1, Ea = 17 ± 3 kJ/mol, ΔE -228 ± 3 kJ/mol  (addition)
* N=CC[C@@H]1C[C@H]1C(=N)C(=O)Br, Ea = 33 ± 3 kJ/mol, ΔE -366 ± 3 kJ/mol  (addition)
* N#C[C@@](O)(Br)[C@H]1C[C@@H]1CC=N, Ea = 37 ± 3 kJ/mol, ΔE -381 ± 3 kJ/mol  (addition)

From C/N=C(\F)SCl.CBSC#CCl
* C=NC(F)(SCl)/C(=C/Cl)SBC, Ea = 146 ± 4 kJ/mol, ΔE -169 ± 4 kJ/mol  (addition)
* C=[N+]([BH-](C)SC#CCl)C(F)=S.Cl, Ea = 237 ± 4 kJ/mol, ΔE -32 ± 4 kJ/mol

From CN(O)C=O.SC1=CNO1
* CN(O)C(O)SC1=CNO1, Ea = 94 ± 3 kJ/mol, ΔE -10 ± 3 kJ/mol  (addition)

From C[C@@H]1N(C)[C@@]2(CO)CCCN12
* C[C@H]1N=CCC[C@H](CO)N1C, Ea = 306 ± 9 kJ/mol, ΔE +6 ± 3 kJ/mol

From N[C@@H]1C[C@]12OC[C@@H]2Cl
* C[C@@]1(C=N)OC[C@@H]1Cl, Ea = 199 ± 2 kJ/mol, ΔE -75 ± 2 kJ/mol

From O=C1SCC(CF)/C1=C/F
* FC[C@@H]1CSC2=C1[C@@H](F)O2, Ea = 276 ± 3 kJ/mol, ΔE +176 ± 3 kJ/mol  (ring closure (ring of 4))
* O=C1SC[C@@H]2C[C@]12C(F)F, Ea = 306 ± 3 kJ/mol, ΔE -28 ± 3 kJ/mol
* O=C/C(=C\F)C(C=S)CF, Ea = 315 ± 3 kJ/mol, ΔE +116 ± 3 kJ/mol
* C=C(CF)/C(=C/F)C(=O)S, Ea = 338 ± 3 kJ/mol, ΔE +85 ± 3 kJ/mol
* O=C=C(CF)C(C=S)CF, Ea = 348 ± 3 kJ/mol, ΔE +121 ± 3 kJ/mol

From C=C(CC)NC.S=C1C=NC1
* C/C=C(/CSC1C=NC1)NC, Ea = 63 ± 3 kJ/mol, ΔE -76 ± 3 kJ/mol  (addition)
* CC/C(CN1C=C([S-])C1)=[NH+]/C, Ea = 85 ± 3 kJ/mol, ΔE +75 ± 9 kJ/mol  (addition)
* CC/C(CC1NCC1=S)=N/C, Ea = 96 ± 3 kJ/mol, ΔE -98 ± 3 kJ/mol  (addition)
* CC[C@@H](C[C@H]1N=CC1=S)NC, Ea = 108 ± 3 kJ/mol, ΔE -84 ± 3 kJ/mol  (addition)
* CC[C@@](C)(NC)[C@H]1N=CC1=S, Ea = 151 ± 4 kJ/mol, ΔE -91 ± 3 kJ/mol  (addition)

From C=CC(C)=C1NN1
* C=CC1(C)NC1=N, Ea = 81 ± 9 kJ/mol, ΔE -88 ± 2 kJ/mol  ([1,3] shift of a group)
* CC1=CCNC1=N, Ea = 85 ± 2 kJ/mol, ΔE -276 ± 2 kJ/mol  ([1,5] shift of a group)
* C/C=C(/C)C1=NN1, Ea = 155 ± 2 kJ/mol, ΔE -11 ± 2 kJ/mol  ([1,5] hydrogen shift)
* CC1=CCC12NN2, Ea = 181 ± 2 kJ/mol, ΔE 0 ± 2 kJ/mol  (ring closure (ring of 4))

From CC[Si](C)(C)C(C)C#N
* C.CC/[Si](C)=C(/C)C#N, Ea = 350 ± 3 kJ/mol, ΔE +188 ± 3 kJ/mol  (loss of methane)
* CC[Si](C)(C)C(C)=C=N, Ea = 369 ± 3 kJ/mol, ΔE +91 ± 3 kJ/mol
* CC=[Si](C)C.CCC#N, Ea = 383 ± 3 kJ/mol, ΔE +222 ± 3 kJ/mol
* C=[Si](C)CC.CCC#N, Ea = 396 ± 3 kJ/mol, ΔE +225 ± 3 kJ/mol
* CC1C(=N)CC[Si]1(C)C, Ea = 412 ± 3 kJ/mol, ΔE +16 ± 3 kJ/mol
* CC[Si](C)(C)C1CC1=N, Ea = 474 ± 3 kJ/mol, ΔE +160 ± 3 kJ/mol